[1,3] hydrogen shift, calculated barrier (gas phase, no zero-point energy; closed-shell steps only; ±0.7 kcal/mol)

barrier in kcal/mol
CS[C@@H](S)[Si@]1(O)C[C@@H](C)PS1>>C[SH+]C([S-])[Si]1(O)CC(C)PS1  38.1
C[C@@H]1C(=O)N[C@@H](ON)[C@@H]1F>>C[C@@H]1C(O)=N[C@@H](ON)[C@@H]1F  54.2
COP(=O)(OC)C(C)C[N+](=O)[O-]>>COP(=O)(OC)C(C)/C=[N+](\[O-])O  66.8
CC1C=C=NC(=O)C1>>CC1C=C=NC(O)=C1  76.0
CC(=O)Oc1cnco1>>C=C(O)Oc1cnco1  76.7
CC(C)(F)/C=C/C(=N)N>>CC(C)(F)C=C=C([NH-])[NH3+]  78.4